Loss of propene, calculated barrier (electronic energies, gas phase; closed-shell steps only; machine-learned potential)

barrier in kcal/mol
- CC(C)C1CCCC1 → C1CCCC1.C=CC: 117.0 ± 0.3
- C/C=C/C(C)(O)CNC → C=CC.CNCC(C)=O: 91.7 ± 0.6
- C=CCC1CCCC1 → C1=CCCC1.C=CC: 56.6 ± 0.3
- C=CC(F)NC(C)C → C=CC.C=CC(N)F: 79.9 ± 0.6
- CCCN(C)C=S → C/N=C\S.C=CC: 65.5 ± 0.5
- C=CCC1(C)C(=C)P1F → C=C1C(=C)P1F.C=CC: 60.2 ± 0.6
- CCCSC(C)(C)C=N → C=CC.CC(C)(S)C=N: 70.1 ± 0.7
- CCCN(C)C=S → C=CC.CNC=S: 88.3 ± 0.5
- CCCN(C)C=S → C/N=C/S.C=CC: 61.3 ± 0.5
- C=CCP(F)CCC → C=CC.CC/C=P/F: 45.6 ± 0.6